Easiest computed reactions found for C=C(C)/C=C/C=O, by partner (gas phase, electronic energies; relative to separate molecules)

| partner | products | barrier (eV) | reaction energy (eV) |
|---|---|---|---|
| hydrogen bromide | C=C(C)C(Br)/C=C\O | 0.35 ± 0.02 | -0.23 ± 0.03 |
| formonitrile oxide | C=C(C)[C@H]1ON=C[C@@H]1C=O | 0.63 ± 0.03 | -1.57 ± 0.03 |
| cyclopentadiene | CC(/C=C/C=O)CC1C=CC=C1 | 1.64 ± 0.02 | -0.75 ± 0.02 |
| pyridine | CC1=C[C@H](C=O)[C@@H]2N=CC=C[C@@H]2C1 | 1.65 ± 0.04 | -0.29 ± 0.04 |
| aniline | C=C(C)[C@H]1[C@H](C=O)[C@@H]2C=C[C@@]1(N)C=C2 | 1.65 ± 0.04 | 0.60 ± 0.04 |